Calculated reactions, lowest barriers found (gas phase, electronic energies; relative to separate molecules; from a machine-learned potential, ±3 kJ/mol)

# C=COC.CP(C)CN=C=S
→ COC(C)C(=S)/N=C\P(C)C: activation energy 191 kJ/mol, energy change -25 kJ/mol  (addition)
→ C=C(OC)C(=S)NCP(C)C: activation energy 282 kJ/mol, energy change -76 kJ/mol  (addition)
→ COCCC(N=C=S)P(C)C: activation energy 376 kJ/mol, energy change -81 kJ/mol  (addition)